Partners for CS(=O)c1ccc[nH]1: lowest computed barriers found (electronic energies, gas phase; relative to separate molecules; products in contact; closed-shell steps only; machine-learned potential, ±0.7 kcal/mol)

| partner | products | barrier (kcal/mol) | reaction energy (kcal/mol) |
|---|---|---|---|
| ozone | CS(=O)C1=CC2OOOC2N1 | 4.0 | -36.4 |
| phosphaethene | CS(=O)C12C=CC(CP1)N2 | 11.9 | -12.7 |
| hydrogen bromide | CS(=O)C1=CC(Br)CN1 | 18.2 | 3.0 |
| silane | C[SH+]c1ccc[nH]1.[O-][SiH3] | 22.2 | -13.2 |
| isoprene | C=CC1(C)CC2C=CC1(S(C)=O)N2 | 32.2 | 1.7 |
| methylborane | CBC1C=CC(S(C)=O)N1 | 34.5 | -6.5 |
| nitric acid | CS(=O)C12NC=CC1ON(O)O2 | 36.7 | 8.4 |
| dimethylborane | CB(C)C1C=CC(S(C)=O)N1 | 37.4 | -5.9 |
| hydrazine | C[S+](O)[C-]1NC=CC1NN | 44.2 | 29.5 |
| phosphine | CS(=O)C1(P)C=CCN1 | 44.9 | 2.4 |